Computed reactions and their energies (electronic energies, gas phase; relative to separate molecules; closed-shell steps only; from a machine-learned potential, ±4 kJ/mol)

reaction, reaction energy (kJ/mol)
C=CC(F)ON.ON1COCN1>>NOC(F)CCON1COCN1,-86
C=CC(F)ON.ON1COCN1>>NOC(F)CCN1COCN1O,-97